Lowest calculated barriers found (gas phase, no zero-point energy; products apart; closed-shell steps only)

# O=C(C(F)F)C1CO1
1. O=CCC(=O)C(F)F; ΔE = -99 ± 2 kJ/mol, barrier 228 ± 9 kJ/mol
2. C=COC(=O)C(F)F; ΔE = -90 ± 2 kJ/mol, barrier 267 ± 9 kJ/mol
3. O/C(=C1\CO1)C(F)F; ΔE = 72 ± 2 kJ/mol, barrier 315 ± 2 kJ/mol  ([1,3] hydrogen shift)
4. OC(=C(F)F)C1CO1; ΔE = 50 ± 2 kJ/mol, barrier 328 ± 2 kJ/mol  ([1,3] hydrogen shift)

# C[C@@H]1N2C(=O)[C@@H](CS)N12
1. CC(N=C=O)/N=C/CS; ΔE = -201 ± 3 kJ/mol, barrier 80 ± 3 kJ/mol
2. CC1=NC(=O)C(CS)N1; ΔE = -278 ± 3 kJ/mol, barrier 100 ± 9 kJ/mol
3. CC1=NN1C(C=O)CS; ΔE = 57 ± 3 kJ/mol, barrier 269 ± 3 kJ/mol
4. C=CN1N=C(O)C1CS; ΔE = 8 ± 3 kJ/mol, barrier 275 ± 3 kJ/mol

# C[C@@H](O)[C@](C)(F)CCl
1. C/C(=C/Cl)C(C)O.F; ΔE = 69 ± 2 kJ/mol, barrier 235 ± 2 kJ/mol  (loss of hydrogen fluoride)
2. C[C@@H](O)[C@@](C)(Cl)CF; ΔE = 8 ± 2 kJ/mol, barrier 240 ± 2 kJ/mol
3. C=C(CCl)C(C)O.F; ΔE = 75 ± 2 kJ/mol, barrier 260 ± 2 kJ/mol  (loss of hydrogen fluoride)
4. C/C(O)=C(/C)CCl.F; ΔE = 50 ± 2 kJ/mol, barrier 267 ± 2 kJ/mol  (loss of hydrogen fluoride)
5. C.CC(F)(C=O)CCl; ΔE = 65 ± 2 kJ/mol, barrier 394 ± 2 kJ/mol  (loss of methane)
6. CC(F)CCl.CC=O; ΔE = 70 ± 2 kJ/mol, barrier 404 ± 2 kJ/mol  (loss of acetaldehyde)

# C/C(Br)=C/C(C)N
1. Br.C=C=CC(C)N; ΔE = 142 ± 2 kJ/mol, barrier 259 ± 2 kJ/mol  (loss of hydrogen bromide)
2. C/C(Br)=[C-]/C(C)[NH3+]; ΔE = 237 ± 2 kJ/mol, barrier 260 ± 2 kJ/mol  ([1,3] hydrogen shift)
3. C=C/C=C(/C)Br.N; ΔE = 54 ± 2 kJ/mol, barrier 303 ± 2 kJ/mol  (loss of ammonia)
4. C=C(Br)/C=C\C.N; ΔE = 74 ± 2 kJ/mol, barrier 321 ± 2 kJ/mol  (loss of ammonia)
5. C[C@@H](Br)[C@H]1N[C@@H]1C; ΔE = 35 ± 2 kJ/mol, barrier 340 ± 2 kJ/mol

# C=C=C=C(C(=C)C)C(C)S
1. CC1=C(C(C)S)C#CCC1; ΔE = 82 ± 3 kJ/mol, barrier 214 ± 3 kJ/mol  (ring closure (ring of 6))
2. C=C(C)/C(C#CC)=C(\C)S; ΔE = -52 ± 3 kJ/mol, barrier 278 ± 3 kJ/mol  ([1,5] hydrogen shift)
3. C=CC1=C(C(=C)C)C1(C)S; ΔE = 13 ± 3 kJ/mol, barrier 298 ± 9 kJ/mol

# NC/C=C/OB(N)S
1. NCC(C=O)B(N)S; ΔE = 52 ± 2 kJ/mol, barrier 189 ± 2 kJ/mol  ([1,3] shift of a group)
2. NCC1COB(N)S1; ΔE = -76 ± 2 kJ/mol, barrier 250 ± 9 kJ/mol
3. N=[B-](S)/[O+]=C/CCN; ΔE = 219 ± 2 kJ/mol, barrier 284 ± 2 kJ/mol  ([1,5] hydrogen shift)
4. C=CC(N)OB(N)S; ΔE = -23 ± 2 kJ/mol, barrier 299 ± 2 kJ/mol  ([1,3] shift of a group)
5. NB(S)OCC1CN1; ΔE = 53 ± 2 kJ/mol, barrier 340 ± 2 kJ/mol
6. NCC1COB(S)N1; ΔE = -39 ± 2 kJ/mol, barrier 361 ± 2 kJ/mol
7. C#CCN.NB(O)S; ΔE = 111 ± 2 kJ/mol, barrier 363 ± 2 kJ/mol

# C=C/C(=N/C#CC)ON
1. C=CC1=N/C(=C\C)NO1; ΔE = -169 ± 3 kJ/mol, barrier 186 ± 3 kJ/mol

# C=C(CC)C(CC)OCON
1. CC/C=C(\C)CC.NOC=O; ΔE = -37 ± 3 kJ/mol, barrier 205 ± 3 kJ/mol
2. CC[C@@H]1CNOCO[C@@H]1CC; ΔE = -62 ± 3 kJ/mol, barrier 253 ± 3 kJ/mol
3. C=C(/C=C/C)CC.NOCO; ΔE = 41 ± 3 kJ/mol, barrier 288 ± 3 kJ/mol